Isomers by computed energy, kJ/mol (gas phase, no zero-point energy; best shapes found; ±2 kJ/mol)

CCC1=CC(=O)CN1 < CCC#CC(=O)CN < CCC(=C=C=O)CN < CCC#C/C(O)=C\N < NCC(O)=C=C1CC1
0, 157, 166, 186, 282

---

CC/C=N/CNBN < CCC(BN)N1CN1 < [CH2-]/[NH+]=N/C(BN)CC
0, 234, 261

---

CC(C)=[O+]C(C)C(C)(C)C < CC(C)(C)/C=[O+]/C(C)(C)C < CC(C)C/[O+]=C/C(C)(C)C < C[C+](C)CCOC(C)(C)C
0, 15, 46, 110

---

CC1(C)OC(=S)[SiH]1O < CC1(C)O[SiH]1C(=O)S < CC(C)(O)[SiH]1OC1=S < CC(C)(O)[SiH]([O-])C#[S+]
0, 80, 125, 173

---

Cc1cnco1 < C=C/C=N\C=O < C=C=C/N=C\O < C=C1C=NC1O < C#C/C=N\CO < CC1=CN1C=O
0, 91, 172, 177, 221, 296

---

C=C(C)SCCC(C)=O < C=C1CCSC(C)(C)O1 < C=C1CCSCC(C)O1 < CC1(C)O[C@@]2(C)C[C@H]2S1 < C=C(CC=S)OC(C)C < C=CC(=C)OC(C)(C)S < C=C(C)OC(=C)CCS < C=C=CCSC(C)(C)O
0, 2, 24, 37, 78, 82, 83, 113

---

C#CC(OC)/C(C)=C/S < C=C1[C@@H](OC)[C@@]1(C)C=S < COC1=CC1/C(C)=C/S
0, 1, 59

---

C=C1CCCCC1=C < C=C1C=CCCCC1 < C=C1CC[C@@H]2C[C@]12C < C1CCC2=C(C1)CC2 < C=CCC(=C)C(=C)C < C#CCCCCC=C
0, 12, 32, 39, 81, 155

---

CCN(C)CC=N < CCN(C)/C=C/N < CC[NH+](C)C[C-]=N
0, 3, 277

---

CCC(F)C(N)=O < CCC(F)C(=N)O < CC/C(F)=C(\N)O < N[C@@]1(O)CC[C@@H]1F
0, 52, 117, 122